Lowest calculated barriers found (electronic energies, gas phase; reactants and products apart; from a machine-learned potential)

Reactant: C=C(C)CF.c1cc[nH]c1
Product: C[C@]1(CF)C[C@H]2C=C[C@@H]1N2
Barrier: 28.7 ± 0.7 kcal/mol
Reaction energy: -4.9 ± 0.7 kcal/mol

Reactant: C=C(C)CF.c1cc[nH]c1
Product: C[C@]1(CF)C[C@@H]2C=C[C@H]1N2
Barrier: 28.9 ± 0.7 kcal/mol
Reaction energy: -2.2 ± 0.7 kcal/mol

Reactant: C=C(C)CF.c1cc[nH]c1
Product: C=C(CF)CC1CC=CN1
Barrier: 47.5 ± 0.7 kcal/mol
Reaction energy: 1.8 ± 0.7 kcal/mol

Reactant: C=C(C)CF.c1cc[nH]c1
Product: CC(C)(CF)C1C=CN=C1
Barrier: 48.5 ± 0.7 kcal/mol
Reaction energy: -7.6 ± 0.7 kcal/mol

Reactant: C=C(C)CF.c1cc[nH]c1
Product: C=C(CF)CC1C=CNC1
Barrier: 50.6 ± 0.7 kcal/mol
Reaction energy: 3.5 ± 0.7 kcal/mol

Reactant: C=C(C)CF.c1cc[nH]c1
Product: C[C@H](CF)C[C@@H]1C=CN=C1
Barrier: 50.9 ± 0.7 kcal/mol
Reaction energy: -5.6 ± 0.7 kcal/mol

Reactant: C=C(C)CF.c1cc[nH]c1
Product: C/C(=C/C1C=CCN1)CF
Barrier: 60.9 ± 0.8 kcal/mol
Reaction energy: 5.9 ± 0.7 kcal/mol

Reactant: C=C(C)CF.c1cc[nH]c1
Product: C=C(CF)CC1C=CCN1
Barrier: 65.3 ± 2.1 kcal/mol
Reaction energy: 5.8 ± 0.7 kcal/mol

Reactant: C=C(C)CF.c1cc[nH]c1
Product: CC(CF)Cn1cccc1
Barrier: 72.8 ± 0.7 kcal/mol
Reaction energy: -21.1 ± 0.7 kcal/mol

Reactant: C=C(C)CF.c1cc[nH]c1
Product: CC(C)(CF)c1cc[nH]c1
Barrier: 90.0 ± 0.7 kcal/mol
Reaction energy: -25.4 ± 0.7 kcal/mol

Reactant: C=C(C)c1ccc(F)cc1.[SiH4]
Product: CC(C)=C1C=CC(F)=CC1[SiH3]
Barrier: 40.1 ± 0.8 kcal/mol
Reaction energy: 0.2 ± 0.8 kcal/mol

Reactant: C=C(C)c1ccc(F)cc1.[SiH4]
Product: C/C(C[SiH3])=C1\C=CC(F)=CC1
Barrier: 41.5 ± 0.8 kcal/mol
Reaction energy: -0.1 ± 0.8 kcal/mol

Reactant: C=C(C)c1ccc(F)cc1.[SiH4]
Product: C=C(C)C1=CC([SiH3])C(F)=CC1
Barrier: 48.3 ± 0.8 kcal/mol
Reaction energy: 0.5 ± 0.8 kcal/mol

Reactant: C=C(C)c1ccc(F)cc1.[SiH4]
Product: C=C(C)C1=CCC(F)=CC1[SiH3]
Barrier: 49.7 ± 0.8 kcal/mol
Reaction energy: 1.6 ± 0.8 kcal/mol

Reactant: C=C(C)c1ccc(F)cc1.[SiH4]
Product: C=C(C)[C@@H]1C=C[C@@](F)([SiH3])C=C1
Barrier: 50.6 ± 0.8 kcal/mol
Reaction energy: 10.2 ± 0.8 kcal/mol

Reactant: C=C(C)c1ccc(F)cc1.[SiH4]
Product: CC(C[SiH3])c1ccc(F)cc1
Barrier: 57.5 ± 2.1 kcal/mol
Reaction energy: -27.4 ± 0.8 kcal/mol

Reactant: C=C(C)c1ccc(F)cc1.[SiH4]
Product: CC(C)([SiH3])c1ccc(F)cc1
Barrier: 58.9 ± 0.8 kcal/mol
Reaction energy: -25.6 ± 0.8 kcal/mol

Reactant: C=C(C)c1ccc(F)cc1.[SiH4]
Product: C/C(C[SiH3])=C1/C=CC(F)=CC1
Barrier: 61.6 ± 0.8 kcal/mol
Reaction energy: 0.4 ± 0.8 kcal/mol

Reactant: C/C=C\OC(F)(F)F.[SiH4]
Product: CCC([SiH3])OC(F)(F)F
Barrier: 55.0 ± 0.7 kcal/mol
Reaction energy: -25.9 ± 0.6 kcal/mol

Reactant: C/C=C\OC(F)(F)F.[SiH4]
Product: CC([SiH3])COC(F)(F)F
Barrier: 56.1 ± 0.6 kcal/mol
Reaction energy: -28.8 ± 0.6 kcal/mol

Reactant: C/C=C\OC(F)(F)F.[SiH4]
Product: C=CC.FC(F)(F)O[SiH3]
Barrier: 61.5 ± 0.7 kcal/mol
Reaction energy: -36.4 ± 0.6 kcal/mol

Reactant: C/C=C\OC(F)(F)F.[SiH4]
Product: C/C=C\OC(F)F.F[SiH3]
Barrier: 73.9 ± 0.6 kcal/mol
Reaction energy: -37.5 ± 0.6 kcal/mol

Reactant: C/C=C\OC(F)(F)F.[SiH4]
Product: FC(F)(F)O/C=C\C[SiH3].[H][H]
Barrier: 79.0 ± 0.7 kcal/mol
Reaction energy: 5.7 ± 0.6 kcal/mol

Reactant: C/C=C\Br.[SiH4]
Product: CCC([SiH3])Br
Barrier: 53.8 ± 0.4 kcal/mol
Reaction energy: -30.5 ± 0.3 kcal/mol

Reactant: C/C=C\Br.[SiH4]
Product: CC([SiH3])CBr
Barrier: 56.2 ± 0.4 kcal/mol
Reaction energy: -29.9 ± 0.3 kcal/mol

Reactant: C/C=C\Br.[SiH4]
Product: C=CC.[SiH3]Br
Barrier: 59.6 ± 0.4 kcal/mol
Reaction energy: -33.2 ± 0.4 kcal/mol

Reactant: C/C=C\Br.[SiH4]
Product: C/C=C(/[SiH3])Br.[H][H]
Barrier: 73.6 ± 0.3 kcal/mol
Reaction energy: 2.5 ± 0.3 kcal/mol

Reactant: C/C=C\Br.[SiH4]
Product: C/C([SiH3])=C\Br.[H][H]
Barrier: 76.2 ± 0.4 kcal/mol
Reaction energy: 3.9 ± 0.3 kcal/mol

Reactant: C/C=C\Br.[SiH4]
Product: [H][H].[SiH3]C/C=C\Br
Barrier: 79.0 ± 0.4 kcal/mol
Reaction energy: 5.1 ± 0.4 kcal/mol

Reactant: C=C(C)c1ccncc1.[SiH4]
Product: C=C(C)C1=CC([SiH3])N=CC1
Barrier: 43.3 ± 0.7 kcal/mol
Reaction energy: 0.4 ± 0.7 kcal/mol

Reactant: C=C(C)c1ccncc1.[SiH4]
Product: C=C(C)C1C=CN([SiH3])C=C1
Barrier: 53.3 ± 0.7 kcal/mol
Reaction energy: -10.0 ± 0.7 kcal/mol

Reactant: C=C(C)c1ccncc1.[SiH4]
Product: C=C(C)C1([SiH3])C=CNC=C1
Barrier: 58.6 ± 0.8 kcal/mol
Reaction energy: 5.0 ± 0.7 kcal/mol

Reactant: C=C(C)c1ccncc1.[SiH4]
Product: C/C(C[SiH3])=C1/C=CN=CC1
Barrier: 62.2 ± 0.7 kcal/mol
Reaction energy: -0.4 ± 0.7 kcal/mol

Reactant: C/C=C/CF.[SiH4]
Product: CC([SiH3])CCF
Barrier: 52.5 ± 0.5 kcal/mol
Reaction energy: -27.8 ± 0.4 kcal/mol

Reactant: C/C=C/CF.[SiH4]
Product: C/C=C/C.F[SiH3]
Barrier: 55.1 ± 0.4 kcal/mol
Reaction energy: -51.3 ± 0.4 kcal/mol